[R]C#N with phosphaethene (addition): calculated barriers for 12 substituents R (electronic energies, gas phase; relative to separate molecules; lowest routes found; ±0.6 kcal/mol)

R = trifluoromethyl: C=P.N#CC(F)(F)F → C=P/N=C/C(F)(F)F

| R | barrier relative to R = H (kcal/mol) | reaction energy (kcal/mol) |
|---|---|---|
| methoxy | -8.5 | -35.4 |
| trifluoromethoxy | -8.5 | -37.0 |
| methylsulfonyl | -7.3 | -25.4 |
| trifluoromethyl | -5.8 | -23.4 |
| amino | -4.8 | -28.4 |
| dimethylphosphino | -2.1 | -9.7 |
| 2-thienyl | -1.0 | -18.8 |
| 4-fluorophenyl | -0.9 | -17.0 |
| H | 0.0 | -13.4 |
| trimethylsilyl | 0.1 | 0.3 |
| dihydroxyboryl | 0.5 | -6.9 |
| cyclopropyl | 0.9 | -14.8 |
(R = H: 51.4 kcal/mol)